Loss of carbon dioxide: 6 computed examples (electronic energies, gas phase; products apart; closed-shell steps only; ±0.7 kcal/mol)

reaction energy, barrier in kcal/mol
C[C@H]1CC=C(Cl)[Si@@]1(C)C(=O)O>>CC1CCC(Cl)=[Si]1C.O=C=O  23  53
O=C(O)/C=C/[C@H]1C[C@@H]1[C@H]1CO1>>C=C[C@H]1C[C@@H]1[C@H]1CO1.O=C=O  -1  70
C=C(C(=O)O)C(C)O>>C=CC(C)O.O=C=O  -2  73
C[C@H]([C@H](C)F)[C@H](C)C(=O)O>>CC[C@H](C)[C@H](C)F.O=C=O  -4  75
O=C(O)C/C=C/[C@H]1C[C@@H]1F>>C/C=C/[C@H]1C[C@@H]1F.O=C=O  -6  75
NC(=O)/C=C\[C@H]1C[C@H]1CC(=O)O>>C[C@@H]1C[C@@H]1/C=C\C(N)=O.O=C=O  -5  76